Calculated relative energies of isomers, kJ/mol (electronic energies, gas phase; best shapes found; ±3 kJ/mol)

isomer,energy
C/C=C1\OC(=O)C(OC)=C1F,0
C=CC1=C(F)C(OC)C(=O)O1,53
C=CC(=O)/C(F)=C(\C=O)OC,116
C=C/C(O)=C(\F)C(=C=O)OC,181